Lowest calculated barriers found (gas phase, no zero-point energy; reactants and products apart; closed-shell steps only; machine-learned potential)

# CC(=N)NN(S)C(C)=O
→ CC(=O)N([S-])/[NH+]=C(/C)N: reaction energy 0.23 ± 0.03 eV, activation energy 0.73 ± 0.03 eV  ([1,5] hydrogen shift)

# C=C(Br)[Si](C)(O)CC
→ Br.C#C[Si](C)(O)CC: reaction energy 1.15 ± 0.03 eV, activation energy 2.47 ± 0.02 eV  (loss of hydrogen bromide)
→ C=CBr.CC[Si](C)=O: reaction energy 1.98 ± 0.03 eV, activation energy 2.88 ± 0.03 eV
→ C=C(Br)[Si](C)=O.CC: reaction energy 1.78 ± 0.02 eV, activation energy 2.99 ± 0.02 eV  (loss of ethane)
→ C.C=C(Br)[Si](=O)CC: reaction energy 1.79 ± 0.02 eV, activation energy 3.00 ± 0.03 eV  (loss of methane)
→ CC[Si@]1(C)O[C@@]1(C)Br: reaction energy 1.20 ± 0.02 eV, activation energy 3.18 ± 0.03 eV
→ CC[Si@]1(C)O[C@]1(C)Br: reaction energy 1.20 ± 0.02 eV, activation energy 3.18 ± 0.03 eV

# C=C1O[C@]1(C(C)=O)[C@@H](O)Br
→ CC(=O)[C@@]1([C@@H](O)Br)CC1=O: reaction energy -0.28 ± 0.03 eV, activation energy 1.59 ± 0.09 eV  ([1,3] shift of a group)
→ Br.C=C1OC1(C=O)C(C)=O: reaction energy 0.78 ± 0.03 eV, activation energy 1.70 ± 0.03 eV  (loss of hydrogen bromide)

# C/C=C1/CSS1.CC1(CO)OP1
→ C[C@H]([C@@H]1CSS1)P1O[C@@]1(C)CO: reaction energy -1.13 ± 0.04 eV, activation energy 1.12 ± 0.04 eV  (addition)
→ C[C@H]1P([C@@](C)(O)CO)[C@]12CSS2: reaction energy -0.83 ± 0.04 eV, activation energy 2.24 ± 0.04 eV